Calculated start, saddle point and product (gas phase, electronic energies; ±0.6 kcal/mol)

CN1C=C=C(N)CCC1 → CN1C=CC(=N)CCC1 ([1,3] hydrogen shift)

Reactant (Å):
C 2.76 0.04 0.19
N 1.45 0.05 -0.43
C 0.86 -1.19 -0.72
C -0.34 -1.53 -0.26
C -1.45 -0.95 0.19
N -2.26 -1.50 1.18
C -1.91 0.37 -0.38
C -0.70 1.20 -0.83
C 0.53 1.05 0.08
H 2.72 -0.22 1.25
H 3.22 1.02 0.08
H 3.38 -0.70 -0.32
H 1.47 -1.83 -1.35
H -2.73 -0.83 1.77
H -1.83 -2.25 1.69
H -2.63 0.24 -1.19
H -2.45 0.90 0.41
H -0.41 0.91 -1.83
H -1.00 2.25 -0.88
H 0.21 0.82 1.11
H 1.08 1.99 0.12

Transition state (Å), 35 kcal/mol above it:
C 2.81 0.12 -0.01
N 1.40 -0.00 -0.33
C 0.85 -1.27 -0.26
C -0.42 -1.67 -0.01
C -1.59 -0.88 0.21
N -2.48 -1.75 0.66
C -1.88 0.56 -0.05
C -0.71 1.28 -0.69
C 0.59 1.12 0.11
H 2.99 0.14 1.07
H 3.21 1.03 -0.45
H 3.34 -0.73 -0.43
H 1.60 -2.03 -0.44
H -3.36 -1.46 1.06
H -1.56 -2.58 0.55
H -2.77 0.64 -0.69
H -2.15 1.03 0.90
H -0.54 0.91 -1.70
H -0.94 2.34 -0.77
H 0.35 1.02 1.18
H 1.20 2.01 -0.01

Product (Å), at -30 kcal/mol:
C 2.76 0.12 0.04
N 1.35 0.00 -0.27
C 0.81 -1.25 -0.10
C -0.46 -1.71 0.05
C -1.74 -1.03 0.13
N -2.79 -1.78 0.13
C -1.84 0.48 0.22
C -0.79 1.25 -0.57
C 0.60 1.20 0.04
H 2.93 0.24 1.12
H 3.17 0.99 -0.47
H 3.29 -0.76 -0.30
H 1.57 -2.02 -0.15
H -3.63 -1.21 0.18
H -0.55 -2.78 0.08
H -2.84 0.77 -0.10
H -1.75 0.75 1.28
H -0.75 0.90 -1.60
H -1.10 2.30 -0.60
H 0.52 1.33 1.13
H 1.19 2.03 -0.34

Bond lengths, start to saddle to product (Å; atoms in order): N6–H15 1.01, 1.25, 2.45; C4–H15 2.56, 1.57, 1.08